Calculated barriers (gas phase, no zero-point energy; relative to separate molecules; machine-learned potential)

{
 "reactant": "C=C(CC=N)OCO",
 "reactions_ev": [
  {
   "product": "C=O.CC(=O)CC=N",
   "barrier": 1.47,
   "error": 0.02,
   "type": "loss of formaldehyde"
  },
  {
   "product": "C=C(O)CC=N.C=O",
   "barrier": 2.18,
   "error": 0.02,
   "type": "loss of formaldehyde"
  },
  {
   "product": "C=C(/C=C/N)OCO",
   "barrier": 2.77,
   "error": 0.02,
   "type": "[1,3] hydrogen shift"
  },
  {
   "product": "N=CCC1COCO1",
   "barrier": 3.45,
   "error": 0.02
  }
 ]
}

---

{
 "reactant": "CCC(C)(S)C(C)(C)OCl",
 "reactions_ev": [
  {
   "product": "C=C(C)C(C)(S)CC.OCl",
   "barrier": 2.33,
   "error": 0.03
  },
  {
   "product": "CC[C@](C)(S)[C@](C)(Cl)OC",
   "barrier": 2.59,
   "error": 0.03
  },
  {
   "product": "C=C(CC)C(C)(C)OCl.S",
   "barrier": 2.72,
   "error": 0.03,
   "type": "loss of hydrogen sulfide"
  },
  {
   "product": "C/C=C(/C)C(C)(C)OCl.S",
   "barrier": 2.97,
   "error": 0.03,
   "type": "loss of hydrogen sulfide"
  },
  {
   "product": "CC.CC(=S)C(C)(C)OCl",
   "barrier": 3.45,
   "error": 0.03,
   "type": "loss of ethane"
  }
 ]
}

---

{
 "reactant": "CC/N=C(\\CC=N)CCN",
 "reactions_ev": [
  {
   "product": "C=C(CC=N)NCC.C=N",
   "barrier": 1.95,
   "error": 0.03
  },
  {
   "product": "C=N.CC/N=C(/C)CC=N",
   "barrier": 3.47,
   "error": 0.09
  }
 ]
}

---

{
 "reactant": "CC1=CC(=O)O1.CSC1(C)NN1",
 "reactions_ev": [
  {
   "product": "CS[C@]1(C)NN1[C@@]1(C)CC(=O)O1",
   "barrier": 1.28,
   "error": 0.04,
   "type": "addition"
  }
 ]
}

---

{
 "reactant": "C=C(N)N(S)C(=O)C(C)=O",
 "reactions_ev": [
  {
   "product": "CC1(O)CC(=N)N(S)C1=O",
   "barrier": 1.54,
   "error": 0.03
  },
  {
   "product": "CC(=N)N(S)C(=O)C(C)=O",
   "barrier": 2.69,
   "error": 0.03,
   "type": "[1,3] hydrogen shift"
  },
  {
   "product": "CC(=O)C(=O)CC(=N)NS",
   "barrier": 2.86,
   "error": 0.03
  },
  {
   "product": "C=C=N.CC(=O)C(=O)NS",
   "barrier": 2.87,
   "error": 0.03
  }
 ]
}

---

{
 "reactant": "CN[C@]1(N=O)OC[C@H]1Br",
 "reactions_ev": [
  {
   "product": "CN/C(=N/O)C(Br)C=O",
   "barrier": 1.59,
   "error": 0.09
  }
 ]
}